Loss of bromide, calculated reaction energy and barrier (gas phase, no zero-point energy; relative to separate molecules; products in contact; closed-shell steps only; from a machine-learned potential)

reaction energy, barrier in eV
BrOC1=NCC1.C=C(Cl)N(C)S | C/C(Cl)=[N+](/C)S.O=C1CC=N1.[Br-] | -1.92 ± 0.04 | 1.47 ± 0.10
COC(Br)(CS(C)=O)OC | COC(=C[S+](C)O)OC.[Br-] | 0.22 ± 0.04 | 2.01 ± 0.03
COC(Br)(CCN)OC | COC(=CC[NH3+])OC.[Br-] | 0.32 ± 0.03 | 2.06 ± 0.03
CB(N)C(C)(N)Br | C=C([NH3+])B(C)N.[Br-] | 0.46 ± 0.02 | 3.24 ± 0.02